Loss of ethylene, calculated (gas phase, electronic energies; closed-shell steps only; machine-learned potential)

barrier in eV
- CCSSC → C=C.CSS: 2.66 ± 0.02
- CCC/C(CO)=C(\N)Br → C=C.C=C(CO)C(N)Br: 2.78 ± 0.03
- CCC/C(=N/OC)C(C)(C)C → C=C.C=C(NOC)C(C)(C)C: 2.73 ± 0.03
- CCP(OC)/C(C)=N/C → C=C.CN/C(C)=P\OC: 2.11 ± 0.03
- CCN(C=O)CC#CN → C=C.NC#CCNC=O: 3.80 ± 0.03
- CCCSSCCC → C=C.[CH2-][SH+]SCCC: 3.85 ± 0.03
- CCOC=C=CCl → C=C.O=C/C=C\Cl: 2.12 ± 0.02
- CCC/C(C)=C(/C)SCO → C=C.C=C(C)C(C)SCO: 2.79 ± 0.03
- CCSC#CC1=NCONC1 → C=C.SC#CC1=NCONC1: 3.05 ± 0.09
- CCC(=C=O)C=O → C=C.O=CC#CO: 3.42 ± 0.01
- CCSSCc1ccc(Cl)cc1 → C=C.SSCc1ccc(Cl)cc1: 2.77 ± 0.04
- FC(F)(F)OCSSCCCl → C=C.FC(F)(F)OCSSCl: 2.86 ± 0.04